Computed reactant, transition state and product (gas phase, electronic energies; machine-learned potential, ±0.03 eV)

C/C(=C/C(=O)Cl)CC=O → Cc1ccoc(=O)c1.Cl (loss of hydrogen chloride)

Reactant (Å):
C -1.71 -1.02 0.25
C -0.32 -0.46 0.22
C 0.28 -0.12 1.37
C 1.57 0.54 1.62
O 1.80 1.22 2.56
Cl 2.89 0.19 0.46
C 0.24 -0.25 -1.16
C 0.47 1.20 -1.53
O 0.37 2.14 -0.78
H -2.07 -1.15 1.27
H -1.73 -1.99 -0.25
H -2.39 -0.36 -0.28
H -0.28 -0.24 2.30
H -0.45 -0.66 -1.90
H 1.19 -0.76 -1.30
H 0.74 1.35 -2.59

Transition state (Å), 1.24 eV above it:
C -1.62 -1.36 0.23
C -0.51 -0.37 0.19
C -0.01 0.19 1.30
C 1.10 1.11 1.29
O 1.76 1.72 2.00
Cl 2.79 -0.58 0.14
C 0.14 -0.09 -1.11
C 0.57 1.28 -1.26
O 1.00 1.94 -0.31
H -1.98 -1.51 1.24
H -1.26 -2.32 -0.16
H -2.44 -1.04 -0.41
H -0.39 -0.03 2.29
H -0.36 -0.50 -1.98
H 1.22 -0.55 -0.94
H 0.61 1.75 -2.25

Product (Å), at -0.53 eV:
C -1.29 -1.54 0.31
C -0.55 -0.25 0.19
C -0.18 0.49 1.27
C 0.55 1.74 1.14
O 0.90 2.46 2.03
Cl 2.52 -2.09 -0.48
C -0.19 0.24 -1.12
C 0.51 1.38 -1.22
O 0.88 2.12 -0.16
H -1.45 -1.81 1.35
H -0.73 -2.33 -0.18
H -2.26 -1.46 -0.18
H -0.41 0.19 2.28
H -0.46 -0.30 -2.01
H 1.91 -1.01 -0.81
H 0.83 1.82 -2.15

Bond lengths, start to saddle to product (Å; atoms in order): C4–Cl6 1.80, 2.65, 4.60; C7–H15 1.09, 1.19, 2.45; C4–O9 3.12, 1.81, 1.40; Cl6–H15 2.63, 1.91, 1.28


C/C(=C\CF)C(C)C → C=CC(=C)C(C)C.F (loss of hydrogen fluoride)

Reactant (Å):
C 1.53 -0.48 0.01
C 0.08 -0.24 -0.27
C -0.62 -0.85 -1.24
C -0.11 -1.86 -2.21
F -0.10 -1.32 -3.50
C -0.63 0.74 0.63
C -0.78 0.20 2.05
C 0.07 2.10 0.66
H 1.94 -1.31 -0.56
H 1.70 -0.68 1.06
H 2.11 0.41 -0.24
H -1.66 -0.58 -1.37
H 0.90 -2.19 -2.00
H -0.77 -2.72 -2.25
H -1.63 0.89 0.22
H -1.31 -0.75 2.05
H -1.34 0.90 2.67
H 0.19 0.05 2.52
H -0.52 2.82 1.23
H 0.20 2.50 -0.35
H 1.05 2.04 1.13

Transition state (Å), 2.49 eV above it:
C 1.41 -0.47 -0.14
C -0.01 -0.37 -0.15
C -0.74 -1.03 -1.16
C -0.05 -1.72 -2.12
F 1.43 -0.26 -2.70
C -0.73 0.62 0.72
C -0.86 0.01 2.12
C -0.04 1.98 0.79
H 1.81 -1.47 -0.24
H 1.93 0.12 0.60
H 1.57 -0.15 -1.33
H -1.77 -0.73 -1.34
H 0.88 -2.21 -1.92
H -0.52 -1.96 -3.06
H -1.73 0.76 0.32
H -1.39 -0.95 2.09
H -1.41 0.69 2.77
H 0.12 -0.16 2.56
H -0.66 2.67 1.35
H 0.13 2.39 -0.21
H 0.92 1.91 1.29

Product (Å), at +0.27 eV:
C 1.54 -0.62 -0.03
C 0.20 -0.48 -0.09
C -0.64 -1.47 -0.78
C -0.30 -2.12 -1.90
F 1.32 1.13 -2.55
C -0.54 0.67 0.56
C -1.25 0.18 1.82
C 0.34 1.87 0.89
H 2.02 -1.50 -0.43
H 2.17 0.11 0.45
H 1.25 0.58 -1.81
H -1.63 -1.64 -0.36
H 0.65 -1.94 -2.39
H -0.97 -2.83 -2.36
H -1.30 1.00 -0.16
H -1.91 -0.66 1.62
H -1.85 0.98 2.25
H -0.51 -0.13 2.56
H -0.27 2.68 1.27
H 0.88 2.23 0.01
H 1.07 1.62 1.66

Bond lengths, start to saddle to product (Å; atoms in order): C1–H11 1.09, 1.24, 2.17; C4–F5 1.40, 2.17, 3.69; F5–H11 4.30, 1.39, 0.93


NB([SiH3])NC(=O)CBr → NB([SiH3])/N=C(/O)CBr ([1,3] hydrogen shift)

Reactant (Å):
N -1.18 2.04 -0.61
B -0.45 0.88 -0.32
Si 1.54 1.15 -0.17
N -1.21 -0.35 -0.24
C -0.90 -1.65 0.08
O -1.73 -2.54 -0.02
C 0.48 -1.97 0.58
Br 0.57 -1.60 2.48
H -0.74 2.93 -0.71
H -2.18 2.07 -0.72
H 2.10 0.84 1.17
H 1.81 2.58 -0.46
H 2.28 0.34 -1.16
H -2.20 -0.30 -0.47
H 0.66 -3.03 0.46
H 1.27 -1.39 0.11

Transition state (Å), 1.92 eV above it:
N -1.21 2.09 -0.73
B -0.45 0.98 -0.38
Si 1.55 1.25 -0.18
N -1.16 -0.27 -0.23
C -0.81 -1.47 0.15
O -1.84 -2.24 0.10
C 0.51 -1.99 0.61
Br 0.62 -1.79 2.53
H -0.82 3.01 -0.87
H -2.21 2.04 -0.86
H 2.05 0.92 1.17
H 1.89 2.66 -0.47
H 2.31 0.40 -1.13
H -2.26 -1.09 -0.28
H 0.59 -3.05 0.40
H 1.34 -1.44 0.18

Product (Å), at +0.56 eV:
N -0.73 1.98 0.12
B -0.17 0.88 -0.55
Si 1.53 1.07 -1.61
N -0.85 -0.39 -0.52
C -0.76 -1.35 0.28
O -1.49 -2.48 0.13
C 0.10 -1.42 1.50
Br -0.96 -1.00 3.08
H -0.33 2.90 0.07
H -1.56 1.91 0.67
H 2.58 0.19 -1.04
H 2.05 2.46 -1.58
H 1.35 0.68 -3.03
H -2.04 -2.35 -0.65
H 0.49 -2.42 1.66
H 0.90 -0.69 1.46

Bond lengths, start to saddle to product (Å; atoms in order): N4–H14 1.01, 1.37, 2.30; O6–H14 2.33, 1.28, 0.96